Calculated reactions (electronic energies, gas phase; relative to separate molecules; closed-shell steps only)

{"reactant": "COC(=O)Cc1ccco1.O=CO", "reactions_kj_mol": [{"product": "COC(O)(Cc1ccco1)OC=O", "barrier": 54, "error": 2, "type": "addition"}, {"product": "COC(=O)CC1=C=CC(C(O)O)O1", "barrier": 347, "error": 2, "type": "addition"}]}


{"reactant": "CC(=S)SN.O=C1CNSC1", "reactions_kj_mol": [{"product": "CC(S)(SN)N1CC(=O)CS1", "barrier": 92, "error": 3, "type": "addition"}, {"product": "C=C(SN)SC1(O)CNSC1", "barrier": 128, "error": 3, "type": "addition"}, {"product": "CC(SN)SOC1=CNSC1", "barrier": 156, "error": 3, "type": "addition"}, {"product": "CC(S)(OC1=CSNC1)SN", "barrier": 162, "error": 3, "type": "addition"}]}


{"reactant": "C#CCC1(C)CCCN1S", "reactions_kj_mol": [{"product": "C=C=C.CC1=CCCN1S", "barrier": 244, "error": 3}, {"product": "C=C1CC2(C)CCCN2S1", "barrier": 279, "error": 9}, {"product": "C#CCC(=C)CCCNS", "barrier": 301, "error": 3}]}


{"reactant": "CN=[N+]=[N-].COC(=O)CC(F)(F)F", "reactions_kj_mol": [{"product": "COC1(CC(F)(F)F)ON=NN1C", "barrier": 128, "error": 4, "type": "[3+2] cycloaddition"}, {"product": "CN[N+](=[N-])C(C(=O)OC)C(F)(F)F", "barrier": 237, "error": 4, "type": "addition"}, {"product": "C/N=[N+](/N=C(/[O-])CC(F)(F)F)OC", "barrier": 305, "error": 4}, {"product": "C/N=N/N(CC(F)(F)F)C(=O)OC", "barrier": 320, "error": 4}]}


{"reactant": "C=CC=C.COCOC(C)=O", "reactions_kj_mol": [{"product": "C=CC(C)OC(=C)OCOC", "barrier": 199, "error": 2, "type": "addition"}, {"product": "C/C=C\\CC(OC)OC(C)=O", "barrier": 226, "error": 9, "type": "addition"}, {"product": "C=CC(C)CC(=O)OCOC", "barrier": 232, "error": 9, "type": "addition"}, {"product": "C=CCCOC(=C)OCOC", "barrier": 234, "error": 2, "type": "addition"}, {"product": "C=C=CCC(C)(O)OCOC", "barrier": 241, "error": 2, "type": "addition"}]}


{"reactant": "C#N.CC(=O)NCOC(C)=O", "reactions_kj_mol": [{"product": "C=C(OC=N)OCNC(C)=O", "barrier": 221, "error": 3, "type": "addition"}]}